Easiest computed reactions found for CS(=O)(=O)CO, by partner (gas phase, no zero-point energy; relative to separate molecules; closed-shell steps only; from a machine-learned potential, ±3 kJ/mol)

| partner | products | barrier (kJ/mol) | reaction energy (kJ/mol) |
|---|---|---|---|
| dimethylborane | CB(C)O[SH](C)(=O)CO | 101 | 38 |
| formonitrile oxide | CS(=O)(=O)CO/C=N\O | 134 | -97 |
| formic acid | CS(=O)(=O)COC(O)O | 148 | 9 |
| methyl hydroperoxide | COOS(C)(=O)(O)CO | 163 | 143 |
| hydroxylamine | CS(=O)(O)(CO)ON | 175 | 150 |
| silane | C[SH](=O)(CO)O[SiH3] | 176 | 113 |
| hydrazine | CS(=O)(O)(CO)NN | 210 | 174 |
| dimethylamine | CN(C)S(C)(=O)(O)CO | 223 | 209 |
| 1,3-butadiene | C/C=C\CCS(=O)(=O)CO | 250 | -89 |